Lowest calculated barriers found (gas phase, electronic energies; products apart; closed-shell steps only; from a machine-learned potential)

reaction, barrier, reaction energy (kcal/mol)
CC(N=O)C(N)=O>>C/C=N/O.N=C=O  37 ± 1  0 ± 1
CC(N=O)C(N)=O>>C/C([NH+]=O)=C(/N)[O-]  45 ± 1  -12 ± 1
CC(N=O)C(N)=O>>C=CC(N)=O.N=O  49 ± 1  +29 ± 2
CC(N=O)C(N)=O>>CC(N=O)C(=N)O  49 ± 1  +13 ± 1
CC(N=O)C(N)=O>>CC1=NOC1(N)O  56 ± 1  +10 ± 1
C=CCC(CC(=C)C)N=O>>C=CC/C=N/OCC(=C)C  35 ± 1  -6 ± 1
C=CCC(CC(=C)C)N=O>>C=C(C)CC1C=CCON1  39 ± 1  -13 ± 1
C=CCC(CC(=C)C)N=O>>C=CCC1C=C(C)CON1  42 ± 1  -13 ± 1
C=CCC(CC(=C)C)N=O>>C=C1CCCCC(N=O)C1  47 ± 1  -17 ± 1
C=CCC(CC(=C)C)N=O>>C=C(C)CC1=NOC(C)C1  50 ± 1  -34 ± 1
C=CCC(CC(=C)C)N=O>>C=C(C)C.C=C/C=C/N=O  51 ± 1  +16 ± 1
C=CCC(CC(=C)C)N=O>>C=C(C)C/C=N/O.C=C=C  59 ± 1  +20 ± 1
COC(=O)CC([SiH3])N=O>>CO/C(=C/C=N\O)O[SiH3]  27 ± 1  -18 ± 1
COC(=O)CC([SiH3])N=O>>COC1(O)CC([SiH3])=NO1  36 ± 1  -9 ± 1
COC(=O)CC([SiH3])N=O>>COC(=O)CC([SiH2-])[NH+]=O  45 ± 1  +27 ± 2
COC(=O)CC([SiH3])N=O>>CO/C([O-])=C/C([SiH3])[NH+]=O  45 ± 1  +33 ± 1
COC(=O)CC([SiH3])N=O>>COC(=O)CC1[SiH2][NH+]1[O-]  46 ± 1  +21 ± 1
COC(=O)CC([SiH3])N=O>>CO[C@@H]1C[C@H](N=O)[SiH2]O1  47 ± 1  -17 ± 1
COC(=O)CC([SiH3])N=O>>COC(=O)C/C([SiH3])=N/O  56 ± 1  -16 ± 1
CC(=O)CC(Cc1ccncc1)N=O>>C=C1C=CN=CC1.CC(=O)/C=C\N=O  72 ± 1  +58 ± 1
CC(N)N=O>>CC(=[NH2+])N[O-]  43 ± 1  -13 ± 1
CC(N)N=O>>C=CN.N=O  49 ± 1  +30 ± 1
CC(N)N=O>>CC=N.N=O  49 ± 2  +27 ± 2
CC(N)N=O>>CN([O-])C=[NH2+]  55 ± 1  -7 ± 1
CC(N)N=O>>CC1NN1O  62 ± 1  +22 ± 1
CC(N)N=O>>C/C(N)=N\O  63 ± 1  -20 ± 1
CC(N)N=O>>C=CN=O.N  73 ± 1  +20 ± 1
CCC(C[SiH3])N=O>>CCC1C[SiH2][NH+]1[O-]  38 ± 2  +4 ± 1
CCC(C[SiH3])N=O>>C=C.O/N=C/C[SiH3]  48 ± 1  +11 ± 1
CCC(C[SiH3])N=O>>CC/C(C[SiH3])=N\O  65 ± 1  -18 ± 1
CC(N=O)N(C)C>>C/C=N/O.C=NC  42 ± 2  0 ± 1
CC(N=O)N(C)C>>CC(N[O-])=[N+](C)C  45 ± 1  -7 ± 1
CC(N=O)N(C)C>>C=CN(C)C.N=O  48 ± 2  +26 ± 1
CC(N=O)N(C)C>>CN([O-])C=[N+](C)C  49 ± 1  -5 ± 1
CC(N=O)N(C)C>>C/C=N\O.C=NC  56 ± 1  0 ± 1
CC(N=O)N(C)C>>C/C(=N\O)N(C)C  63 ± 1  -22 ± 1
CC(N=O)N(C)C>>CO/N=C/N(C)C  63 ± 2  -10 ± 1
O=NC([SiH3])Cc1ccncc1>>[O-]/[N+]([SiH3])=C\Cc1ccncc1  17 ± 1  -16 ± 1
O=NC([SiH3])Cc1ccncc1>>N=O.[SiH3]/C=C/c1ccncc1  49 ± 1  +24 ± 1
O=NC([SiH3])Cc1ccncc1>>[SiH3]C1=NOC2(C=CN=CC2)C1  61 ± 1  +3 ± 1
O=NC([SiH3])Cc1ccncc1>>O=N[C@@H]1C[C@@H]2C=CN=C[C@H]2[SiH2]1  72 ± 1  +14 ± 1
O=NC([SiH3])Cc1ccncc1>>[SiH3]C1=NO[C@@H]2C=NC=C[C@H]2C1  74 ± 1  +10 ± 1